Isomers, calculated energies in eV (electronic energies, gas phase; best shapes found; from a machine-learned potential, ±0.018 eV)

N=C/C(F)=C(/C=O)CO  0.00
N=CC(F)=C=COCO  1.28
N/C=C(/F)C#COCO  1.61

O=C1CC=C1Br  0.00
C=CC(Br)=C=O  0.11
C=C=C(Br)C=O  0.50

S=CC/C=C/CCl  0.00
ClC[C@H]1S[C@@H]2C[C@H]12  0.31
SC(CCl)C1C=C1  1.40

COC(Cl)C#N  0.00
ClC1[C]NCO1  1.19
CC(C#N)OCl  1.21
COC1N=C1Cl  1.47
COC=C=NCl  2.11